Calculated reaction energies (electronic energies, gas phase; reactants and products apart; closed-shell steps only; from a machine-learned potential, ±0.7 kcal/mol)

{"reactant": "CONC(O)C(O)O", "reactions_kcal_mol": [{"product": "CONC(O)C=O.O", "reaction_energy": 12.9, "type": "loss of water"}, {"product": "CO/N=C/C(O)O.O", "reaction_energy": 7.3, "type": "loss of water"}, {"product": "CO/N=C\\C(O)O.O", "reaction_energy": 8.0, "type": "loss of water"}]}


{"reactant": "CC1ON=C1Cl.N#CC1N=C1F", "reactions_kcal_mol": [{"product": "C[C@@H]1ON([C@@]2(F)N=C2C#N)[C@@H]1Cl", "reaction_energy": -16.1, "type": "addition"}, {"product": "CC1=C(Cl)N(C(=N)C2N=C2F)O1", "reaction_energy": -1.8, "type": "addition"}, {"product": "C[C@@H]1ON[C@@]1(Cl)N=C=C1N=C1F", "reaction_energy": 26.1, "type": "addition"}]}


{"reactant": "O=C=C1C(Br)=COC1F", "reactions_kcal_mol": [{"product": "O=C(F)c1cocc1Br", "reaction_energy": -30.6, "type": "[1,3] shift of a group"}]}


{"reactant": "CCN=C=C=C(F)C(C)=S", "reactions_kcal_mol": [{"product": "CCN1C2=C1C(F)=C(C)S2", "reaction_energy": 33.3}, {"product": "CC=[N+]=C=C/C(F)=C(/C)[S-]", "reaction_energy": 5.7, "type": "[1,4] hydrogen shift"}, {"product": "C=C(S)C(F)=C=C=NCC", "reaction_energy": 2.8, "type": "[1,3] hydrogen shift"}]}


{"reactant": "CC1NOCN1S", "reactions_kcal_mol": [{"product": "CC(N)N(S)C=O", "reaction_energy": -51.4}, {"product": "CC(=N)N(S)CO", "reaction_energy": -43.1}, {"product": "C=NC(C)NOS", "reaction_energy": 16.8}]}


{"reactant": "CC#CC(C)S/C(N)=N\\C", "reactions_kcal_mol": [{"product": "CC=C=C(C)N(C)C(N)=S", "reaction_energy": -8.8, "type": "[3,3] sigmatropic shift"}, {"product": "CC#CC(C)SC(=N)NC", "reaction_energy": -1.1, "type": "[1,3] hydrogen shift"}]}